Isomers by computed energy, kJ/mol (electronic energies, gas phase; best shapes found; ±3 kJ/mol)

C=C1C(=O)SC(=O)NP1C  0
C=C(C(=O)S)P(C)N=C=O  19
C=C(C(O)=S)P(C)N=C=O  30
CP1N2C(=O)SC(=O)C21C  36
C=C1C(=O)SC(O)=NP1C  50
CP1C(=C=O)CN1C(O)=S  115

CCC(CO)C(=N)C(=O)CN  0
CC/C(CO)=C(/N)C(=O)CN  11
C/C=C(CO)/C(N)=C(\O)CN  57

CC1(C)CCC(N)(N)C=N1  0
CC1(C)CC(N)(CN)C=N1  13
C=NC(C)(C)CC=C(N)N  68
CC1(C)CCC(N)(N)[C]N1  134

C[N+]#C[BH2-]CC(C)C  0
B/C(=C/C(C)C)NC  19
B/C(=C\C(C)C)NC  21
B/C(CC(C)C)=N\C  37

COC1=CC(=S)NC1  0
CC(=C=S)C(=O)CN  52
CSC#CC(=O)CN  137
COC(=C=C=S)CN  176
COC1=C=C(S)NC1  228

COCC1(C)CCNN1  0
C=NNC(C)(C)COC  28
C=C(CCNN)COC  79
CO[CH-]C1(C)CCN[NH2+]1  277
COCC1(C)[CH-]C[NH2+]N1  321